[1,3] hydrogen shift, calculated reaction energy (gas phase, electronic energies; closed-shell steps only; from a machine-learned potential)

(reaction energy; kJ/mol)
C/C(BO)=N\N(C)CF>>CC(=BO)NN(C)CF  +187 ± 3
N[C@]1(S)CS[C@@H](O)C1>>[NH3+][C@]1([S-])CS[C@@H](O)C1  +82 ± 2
O=C1CC=C(O)C1>>OC1=CC=C(O)C1  +52 ± 1
CC=C=C(N)C(C)=O>>C=C/C=C(/N)C(C)=O  -47 ± 2
CCC(S)OOC(=O)NC>>CCC(S)OO/C(O)=N\C  +92 ± 3
C/N=C1\N[SiH](C)CPC1=O>>C/N=C1\N[SiH](C)CP=C1O  -29 ± 3
C=CC(C)=C=C(C)S>>C=C/C(C)=C\C(=C)S  -47 ± 2
C=C(N)/C=N\CCC>>CCC/N=C\C(C)=N  -14 ± 2
C/C(BO)=N\N(C)CF>>C=[N+](CF)N/C(C)=[BH-]/O  +210 ± 9
COCCCC=N>>COCC/C=C/N  +6 ± 2